Isomers by computed energy, kcal/mol (electronic energies, gas phase; best shapes found; from a machine-learned potential)

C=C1S[SiH2]C1C  0.0
C=CC(=C)S[SiH3]  12.5 ± 0.4
[SiH3]SC1=CCC1  20.1 ± 0.4
C=CC(=S)C[SiH3]  21.3 ± 0.4
C=C[C-](C)[S+]=[SiH2]  42.2 ± 2.0